Lowest calculated barriers found (gas phase, no zero-point energy; closed-shell steps only)

Reactant: Nc1ccc(C2C=C2OC(F)(F)F)cc1
Product: N=C1C=CC(C2C=C2OC(F)(F)F)=CC1
Barrier: 90 ± 2 kcal/mol
Reaction energy: 28 ± 1 kcal/mol


Reactant: O=[N+]([O-])C1C=C1[SiH3]
Product: O=NOC1([SiH3])C=C1
Barrier: 34 ± 1 kcal/mol
Reaction energy: 13 ± 1 kcal/mol

Reactant: O=[N+]([O-])C1C=C1[SiH3]
Product: O=NOC1C=C1[SiH3]
Barrier: 35 ± 1 kcal/mol
Reaction energy: 4 ± 1 kcal/mol

Reactant: O=[N+]([O-])C1C=C1[SiH3]
Product: [O-][n+]1ccc([SiH3])o1
Barrier: 47 ± 2 kcal/mol
Reaction energy: -34 ± 1 kcal/mol


Reactant: C1=CC1C1CCC1
Product: CC/C=C/C1C=C1
Barrier: 74 ± 2 kcal/mol
Reaction energy: -7 ± 1 kcal/mol

Reactant: C1=CC1C1CCC1
Product: C=C(CC)C1C=C1
Barrier: 78 ± 2 kcal/mol
Reaction energy: -8 ± 1 kcal/mol


Reactant: CS(=O)C1=CC1
Product: C=CC#S(C)=O
Barrier: 26 ± 1 kcal/mol
Reaction energy: 10 ± 1 kcal/mol

Reactant: CS(=O)C1=CC1
Product: [CH2-][S+](O)C1=CC1
Barrier: 51 ± 1 kcal/mol
Reaction energy: 30 ± 1 kcal/mol

Reactant: CS(=O)C1=CC1
Product: C[S+](O)C1=C[CH-]1
Barrier: 53 ± 1 kcal/mol
Reaction energy: 32 ± 1 kcal/mol